Easiest reactions found, calculated (gas phase, no zero-point energy; relative to the pair in contact; products in contact; closed-shell steps only)

reaction, barrier, reaction energy (kcal/mol)
O=C=CO.[Br-] -> [O-]/C(O)=C/Br | 42.4 ± 0.4 | 8.6 ± 0.4
O=C=CO.[Br-] -> O=CC=O.[Br-] | 45.4 ± 0.3 | -7.8 ± 0.3
CN(C)/C=C/CC#N.C[O-] -> CN(C)/[C-]=C/CC#N.CO | 8.6 ± 0.7 | 8.1 ± 0.7
CN(C)/C=C\S(C)=O.O=N[O-] -> CN(C)/C=C/ON=O.CS[O-] | 63.5 ± 0.8 | 23.4 ± 0.8
CN(C)/C=C\S(C)=O.O=N[O-] -> C=CS(C)=O.C=NC.O=N[O-] | 87.8 ± 0.8 | 13.9 ± 0.8
CN(C)/C=C/[Si](C)(C)C.[OH-] -> O.[CH2-][Si](C)(C)/C=C/N(C)C | 9.4 ± 0.7 | 6.0 ± 0.7